Easiest calculated reactions found for C/N=C\Br, by partner (gas phase, electronic energies; relative to separate molecules; products apart, ions in contact)

- dimethylamine → C/N=C\[NH+](C)C.[Br-] (barrier 53 ± 2 kJ/mol, reaction energy -54 ± 2 kJ/mol)
- formic acid → CNC(Br)OC=O (barrier 58 ± 2 kJ/mol, reaction energy -41 ± 2 kJ/mol)
- hydrazine → Br.C/N=C\NN (barrier 69 ± 2 kJ/mol, reaction energy -2 ± 2 kJ/mol)
- hydrogen chloride → Br.C/N=C\Cl (barrier 102 ± 2 kJ/mol, reaction energy 7 ± 2 kJ/mol)
- hydroxyborane → C=NC.OBBr (barrier 114 ± 2 kJ/mol, reaction energy -115 ± 2 kJ/mol)
- pyrrole → C/N=C/C1C=CC=[NH+]1.[Br-] (barrier 114 ± 3 kJ/mol, reaction energy 11 ± 3 kJ/mol)
- 2-methoxybutadiene → C=N[C@H](Br)[C@H](C)C(=C)OC (barrier 134 ± 3 kJ/mol, reaction energy -84 ± 3 kJ/mol)